Isomers, calculated energies in kcal/mol (gas phase, electronic energies; best shapes found; from a machine-learned potential, ±0.6 kcal/mol)

CN(CS)C(=O)C(N)=O  0.0
CN1C(=O)[C@@](N)(O)[C@@H]1S  21.1
C/N=C(\O)C(N)(O)C=S  34.6
C[NH+]1C(=O)C(N)(O)C1[S-]  48.2
CN(C=S)/C([O-])=C(\[NH3+])O  55.3

---

CN/C=C\S(C)=O  0.0
C/N=C/CS(C)=O  0.2
C[N-]/C=C/[S+](C)O  21.8
[CH2-][S+]1CC(NC)O1  27.7
[CH2-][S+](O)C/C=N/C  28.6

---

C=C=C=CC(C)(C)C(C)=O  0.0
C=C=C=CC(C)(C)CC=O  6.8
C=C=C=CC(C)(C)C1CO1  27.6

---

C=C1CC[SiH2]C(C)C1  0.0
C=C1CCC(C)([SiH3])C1  11.4
C=C(C)C/C=C(\C)[SiH3]  23.7
C=C(C)CCC(=C)[SiH3]  25.2
C=C(C)CCC(C)=[SiH2]  44.2

---

C#CC(=S)C(O)(Cl)CN  0.0
C#C[C@@]1(S)NC[C@@]1(O)Cl  13.8
C=C=C([S-])C(O)(Cl)C=[NH2+]  17.8

---

NC/C=C/C(=O)C(N)=O  0.0
NCC/C=C1\ONC1=O  62.8
NC/C=C/C(=C=O)ON  82.2
NOC(=C=O)CC1CN1  93.2

---

C/N=C1/CCCCSC1  0.0
C=CC/C(CSC)=N/C  18.8
C=N[C@@]1(CSC)C[C@H]1C  25.6

---

C=C(C=O)NC  0.0
C=N/C(C)=C\O  5.4
C/N=C(/C)C=O  6.0
C=[NH+]/C(C)=C\[O-]  14.2
C=NC1(C)CO1  21.7

---

C=C1CCOC1S  0.0
C=CC(=C)C(O)S  7.4
OC(S)C1=CCC1  15.9

---

CC[C@@H](C=O)[C@@H](F)Cl  0.0
C/C=C(\CO)C(F)Cl  10.1
C/C=C(/CO)C(F)Cl  10.7
CC/C(CO)=C(\F)Cl  11.9
CC[C@]1(Cl)OC[C@H]1F  13.8
CC[C@@]1([C@@H](F)Cl)CO1  18.6